Computed reactions and their energies (gas phase, electronic energies; reactants and products apart; ±0.7 kcal/mol)

**CC1(C)CC(=O)NC1(C)N**
→ CC(=N)C(C)(C)CC(=N)O: energy change 19.2 kcal/mol
→ CC1(C)CC([O-])=NC1(C)[NH3+]: energy change 42.8 kcal/mol  ([1,3] hydrogen shift)
→ CC1=NC(=O)CC1(C)C.N: energy change 19.2 kcal/mol  (loss of ammonia)
→ CC(=N)C(C)(C)CC(N)=O: energy change 8.3 kcal/mol
→ CC1(C)C=C(O)NC1(C)N: energy change 27.0 kcal/mol  ([1,3] hydrogen shift)
→ CC(N)(N)C(C)(C)C=C=O: energy change 38.0 kcal/mol
→ CC(C)(C)C(C)(N)N=C=O: energy change 14.6 kcal/mol

**CCSC=O.OCC(Cl)SO**
→ CCS[C@H](O)OS[C@@H](Cl)CO: energy change -2.9 kcal/mol  (addition)
→ CCS[C@H](O)OC[C@@H](Cl)SO: energy change -0.3 kcal/mol  (addition)
→ CCS.O=COCC(Cl)SO: energy change -2.5 kcal/mol

**C/C(=C/N)CBr.OC=C=CS**
→ CC1(CBr)/C(=C/O)[CH-][SH+]C1N: energy change 1.8 kcal/mol  ([3+2] cycloaddition)

**C=C(NC)NOCCl**
→ CNC(C)=N.O=CCl: energy change -43.4 kcal/mol
→ C=O.CNC1=NC1.Cl: energy change 13.2 kcal/mol
→ CN/C(C)=N\OCCl: energy change -14.7 kcal/mol  ([1,3] hydrogen shift)
→ C=C1NOCN1C.Cl: energy change 7.7 kcal/mol  (loss of hydrogen chloride)